N=C=NCC1CCC1 with 6 partners: lowest computed barriers found (gas phase, electronic energies; relative to separate molecules; ±0.03 eV)

- cyclopentadiene → N=C(/N=C/C1CCC1)C1C=CCC1 (barrier 1.61 eV, reaction energy -0.88 eV)
- furan → C1=C[C@H]2O[C@@H]1N/C2=N\CC1CCC1 (barrier 1.55 eV, reaction energy 0.02 eV)
- formonitrile oxide → c1no/c(=N\CC2CCC2)[nH]1 (barrier 0.75 eV, reaction energy -2.25 eV)
- water → N/C(O)=N/CC1CCC1 (barrier 1.66 eV, reaction energy -0.87 eV)
- hydrogen bromide → N=C(Br)NCC1CCC1 (barrier 0.37 eV, reaction energy -0.90 eV)
- diazomethane → N=C1CN=NN1CC1CCC1 (barrier 0.99 eV, reaction energy -1.28 eV)